Isomers, calculated energies in kcal/mol (gas phase, no zero-point energy; best shapes found; machine-learned potential, ±0.6 kcal/mol)

isomer,energy
N=C=CC(=O)C(F)(F)F,0
FC(F)(F)c1ccno1,4
FC1=CC=NOC1(F)F,27

isomer,energy
CC1=NC[C@H](Cl)[C@H]1O,0
C=C1N[C@H](Cl)C[C@H]1O,3
C=C1NC[C@@H](O)[C@@H]1Cl,7
C=C1NC[C@H](Cl)[C@H]1O,8
C=C(C=O)NCCCl,10
C[C@]12NC[C@H](Cl)[C@H]1O2,14